Easiest reactions found, calculated (gas phase, no zero-point energy; relative to separate molecules; ±0.9 kcal/mol)

reaction, barrier, reaction energy (kcal/mol)
C#[N+][O-].N=Cc1ccc(N)cc1>>N=CC1=CC=C(N)[C@@H]2ON=C[C@H]12  14.9  -19.8
C#[N+][O-].N=Cc1ccc(N)cc1>>N=CC1=CC(/C=N\[O-])C(=[NH2+])C=C1  17.3  +12.5